Lowest calculated barriers found (gas phase, electronic energies; products apart; from a machine-learned potential, ±0.7 kcal/mol)

C=C(N)C(=O)CC(F)CCl
→ N=C1C[C@]1(O)C[C@@H](F)CCl: activation energy 53.2 kcal/mol, ΔE 36.0 kcal/mol
→ C=C(N)C(=O)/C=C/CCl.F: activation energy 59.5 kcal/mol, ΔE 12.9 kcal/mol
→ CC(=N)C(=O)CC(F)CCl: activation energy 69.5 kcal/mol, ΔE 0.5 kcal/mol
→ C=C(N)/C(O)=C/C(F)CCl: activation energy 73.3 kcal/mol, ΔE 11.3 kcal/mol